Calculated reaction energies (gas phase, no zero-point energy; reactants and products apart; from a machine-learned potential, ±0.04 eV)

CC(=O)[C:2]1=[CH:1]CC1.[NH3:3] → CC(=O)[C@H:2]1CC[C@@H:1]1[NH2:3] (addition): broken N3–H4; formed C1–N3, C2–H4; reaction energy -0.79 eV

CC(=O)[C:2]1=[CH:1]CC1.[NH3:3] → CC(=O)[C:2]1([NH2:3])CC[CH2:1]1 (addition): broken N3–H4; formed C1–H4, C2–N3; reaction energy -0.76 eV

O=[C:1](C1=CCC1)[CH3:2].[NH3:3] → O=[C:1](C1=CCC1)[NH2:3].[CH4:2] (exchange): broken C1–C2, N3–H4; formed C1–N3, C2–H4; reaction energy -0.44 eV

---

Br[C:2]1=[CH:1]CC1.c1cc[cH:4]c([NH2:3])c1 → Br[C:2]1([CH:4]2C=CC=CC2=[NH:3])CC[CH2:1]1 (addition): broken N3–H5; formed C1–H5, C2–C4; reaction energy -0.09 eV

Br[C:2]1=[CH:1]CC1.c1cc[cH:4]c([NH2:3])c1 → Br[C@H:2]1CC[C@@H:1]1[C@@H:4]1C=CC=CC1=[NH:3] (addition): broken N3–H5; formed C1–C4, C2–H5; reaction energy -0.14 eV

Br[C:2]1=[CH:1]CC1.c1cc[cH:4]c([NH2:3])c1 → Br[C@@H:2]1CC[C@H:1]1[C@@H:4]1C=CC=CC1=[NH:3] (addition): broken N3–H5; formed C1–C4, C2–H5; reaction energy -0.14 eV

Br[C:1]1=C[CH2:2]C1.Nc1cc[cH:4][cH:3]c1 → NC1=C[CH2:3][C@H:4]([C@:1]2(Br)C=[CH:2]C2)C=C1 (addition): broken C2–H5; formed C1–C4, H5–C3; reaction energy +0.41 eV

BrC1=[CH:1]CC1.Nc1c[cH:2]cc[cH:3]1 → NC1=C[CH2:2]C=C[CH:3]1[C:1]1=C(Br)CC1 (addition): broken C1–H4; formed C1–C3, H4–C2; reaction energy +0.24 eV

---

N[c:3]1cc[cH:4]cc1.OB(O)[C:2]1=[CH:1]CC1 → N[C@@:3]12C=C[C@@H:4](C=C1)[C@@H:1]1CC[C@@:2]12B(O)O ([4+2] cycloaddition): formed C1–C4, C2–C3; reaction energy -0.18 eV

OB(O)[C:2]1=[CH:1]CC1.c1ccc([NH2:3])cc1 → OB(O)[C@@H:2]1CC[C@H:1]1[NH:3]c1ccccc1 (addition): broken N3–H4; formed C1–N3, C2–H4; reaction energy -0.87 eV

Nc1cc[cH:4][cH:3]c1.OB(O)C1=[CH:1]C[CH2:2]1 → NC1=C[CH2:3][C@@H:4]([C@@H:1]2C[CH:2]=C2B(O)O)C=C1 (addition): broken C2–H5; formed C1–C4, H5–C3; reaction energy +0.44 eV

---

C(C1=[CH:1]CC1)=[O:2].c1ccc([NH2:3])cc1 → C(=C1\CC[CH:1]1[NH:3]c1ccccc1)/[OH:2] (addition): broken N3–H4; formed C1–N3, O2–H4; reaction energy -0.60 eV